FC(F)(F)CN=C=S with 4 partners: lowest computed barriers found (electronic energies, gas phase; relative to separate molecules; ±4 kJ/mol)

isoprene: CC1=CC/C(=N\CC(F)(F)F)SC1, barrier 121 kJ/mol, ΔE -92 kJ/mol
phenol: O[C@]12C=C[C@H](C=C1)C(=S)N2CC(F)(F)F, barrier 162 kJ/mol, ΔE 56 kJ/mol
pyridine: FC(F)(F)CN1C(=S)[C@@H]2C=C[C@H]1C=N2, barrier 188 kJ/mol, ΔE 40 kJ/mol
hydrogen cyanide: N=CC(=S)/N=C\C(F)(F)F, barrier 197 kJ/mol, ΔE 50 kJ/mol